Calculated relative energies of isomers, kcal/mol (gas phase, electronic energies; best shapes found; machine-learned potential, ±0.7 kcal/mol)

isomer,energy
CC1(Cl)C=C(Cl)/C(=N/O)N1,0.0
CC1(Cl)CC(Cl)=C(N=O)N1,21.1
C[C@@]1(Cl)C[C@@]1(Cl)C(=N)N=O,48.3